Easiest reactions found, calculated (electronic energies, gas phase; reactants and products apart; closed-shell steps only)

C=C=C(CC)C(=C)CC

| product | reaction energy (kcal/mol) | barrier (kcal/mol) | kind |
|---|---|---|---|
| C=C1CC(CC)=C1CC | -6.7 ± 0.4 | 35.7 ± 0.4 | ring closure (ring of 4) |
| C=C=C1CCCC1CC | -12.6 ± 0.4 | 109.0 ± 0.4 |  |


C[Si@H](F)O[Si@@H]1[C@@H](CF)[C@@]1(N)F

| product | reaction energy (kcal/mol) | barrier (kcal/mol) | kind |
|---|---|---|---|
| C[Si@H](F)O[Si@@H](F)[C@H]([C]N)CF | -38.0 ± 0.8 | 14.0 ± 0.8 |  |
| C=C[C@@](N)(F)[Si@@H](F)O[Si@H](C)F | -67.8 ± 0.8 | 20.6 ± 0.8 |  |
| C[Si@H](F)O[Si@H]1C(F)=C1CF.N | 20.3 ± 0.8 | 61.4 ± 0.8 | loss of ammonia |


C1=COPC=C1.FCC1CSC1

| product | reaction energy (kcal/mol) | barrier (kcal/mol) | kind |
|---|---|---|---|
| FC[C@H]1CS[C@@H]1[C@H]1C=CCPO1 | -20.3 ± 0.8 | 58.7 ± 0.9 | addition |


C/C(S)=C/P.CC(F)C#N

| product | reaction energy (kcal/mol) | barrier (kcal/mol) | kind |
|---|---|---|---|
| CC(=S)[C@H](P)C(=N)[C@H](C)F | -13.2 ± 0.7 | 24.3 ± 0.7 | addition |
| C/C(S)=C/P/N=C/C(C)F | -13.3 ± 0.7 | 53.2 ± 2.1 | addition |


CC(=S)CN.CN=C=CN=O

| product | reaction energy (kcal/mol) | barrier (kcal/mol) | kind |
|---|---|---|---|
| C/N=C(\C=N/O)CC(=S)CN | -40.2 ± 0.8 | 23.1 ± 0.8 | addition |


CC[C@]1(O)[Si@@H](C#CF)C1(C)C

| product | reaction energy (kcal/mol) | barrier (kcal/mol) | kind |
|---|---|---|---|
| C=C(C)C(O)(CC)[SiH]=C=CF | -4.1 ± 0.8 | 35.4 ± 0.8 |  |
| CC[C@]1(O)[SiH]=C2[C@H](F)C[C@]21C | 8.8 ± 0.8 | 70.2 ± 0.8 |  |


NC1=CC(O)N=NC1

| product | reaction energy (kcal/mol) | barrier (kcal/mol) | kind |
|---|---|---|---|
| C=C(N)/C=C\O.N#N | -43.9 ± 0.6 | 14.5 ± 0.6 | retro-[4+2] cycloaddition |
| Nc1ccnnc1.O | -19.0 ± 0.6 | 43.0 ± 0.6 | loss of water |
| NC1=C[C-](O)[NH+]=NC1 | 9.5 ± 0.6 | 56.0 ± 0.6 | [1,2] hydrogen shift |
| NC1(O)C=CN=NC1 | 2.4 ± 0.6 | 58.9 ± 0.6 | [1,3] shift of a group |
| NC12CC(O)=NN1C2 | -0.2 ± 0.6 | 61.7 ± 0.6 |  |


CCC(=O)N(N)CF

| product | reaction energy (kcal/mol) | barrier (kcal/mol) | kind |
|---|---|---|---|
| C=NN.CCC(=O)F | 16.2 ± 0.6 | 50.3 ± 0.6 |  |
| C/C=C(/O)N(N)CF | 24.4 ± 0.6 | 69.2 ± 0.6 | [1,3] hydrogen shift |
| CCC(=O)N([NH3+])[CH-]F | 70.0 ± 0.6 | 71.0 ± 0.6 | [1,3] hydrogen shift |